Partners for COCS: lowest calculated barriers found (electronic energies, gas phase; reactants and products apart; closed-shell steps only; ±2 kJ/mol)

barrier and reaction energy in kJ/mol
hydrazine → COCNN.S   229   -13
silane → COCS[SiH3].[H][H]   212   -38
nitrone → C=NC.COC[SH]=O   215   -24
methyl vinyl ether → COCSC(C)OC   158   -91
dimethylamine → COCN(C)C.S   220   -13
methyl azide → CN[N+](=[N-])SCOC   158   +57